Addition, calculated (electronic energies, gas phase; relative to separate molecules; closed-shell steps only; from a machine-learned potential, ±0.6 kcal/mol)

(barrier, reaction energy; kcal/mol)
C#CC/C=C/C=O.C=P>>C#C/C=C/C(C=O)PC  17  -30
C=P(C)(C)C.NCCCl>>CP(C)(C)(C)NCCCl  20  -9
C=CO.CN(C)/C=C/C=O>>CN(C)C(CC=O)CC=O  26  -17
BO.CS(=O)(=O)CN>>C[SH](=O)(CN)OBO  31  15
C=CC=O.C=P>>C=PC/C=C\O  32  -19
C#CCCN.C=CO>>CC(O)C=C=CCN  38  -24
C=P.CC(=O)CN>>C=PC(C)(O)CN  39  -12
C=CN(C)C.CC#CCN>>C=C=C(CN)C(C)N(C)C  39  -19
CC(=O)CCN.S>>CC(O)(S)CCN  39  -10
Cl.N#C/C=C\C=O>>N#CC(Cl)/C=C/O  42  -4
O=C/C=C\OC(F)(F)F.Oc1ccccc1>>O=C[C@@H](COC(F)(F)F)[C@H]1C=CC=CC1=O  43  -3
CP(C)/C=C/C=O.NN>>CP(C)C(CC=O)NN  45  -14
C=CO.NCc1ccccc1>>NCC1=CC(CC=O)CC=C1  45  3
N.NC[N+](=O)[O-]>>NC[N+](N)([O-])O  57  24
CN.N#Cc1ccc(/C=C\C=O)cc1>>CNC1C=C(C#N)C=C/C1=C\CC=O  74  14